Computed reactions and their energies (gas phase, no zero-point energy; reactants and products apart; closed-shell steps only; ±2 kJ/mol)

Reactant: C=C(C)[C@@H]1C[C@H]1Br
Product: C=C(C)/C=C/CBr
Reaction energy: -50 kJ/mol

Reactant: C=C(C)[C@@H]1C[C@H]1Br
Product: C=CC(Br)C(=C)C
Reaction energy: -28 kJ/mol

Reactant: C=C(C)[C@@H]1C[C@H]1Br
Product: CC(C)=C/C=C/Br
Reaction energy: -47 kJ/mol

Reactant: C=C(C)[C@@H]1C[C@H]1Br
Product: CC(C)=C/C=C\Br
Reaction energy: -49 kJ/mol

Reactant: BN/N=C(\N)[NH2+][BH-](C=S)C(C)O
Product: BN/N=C(\N)NBC(C)O.C=S
Reaction energy: 32 kJ/mol

Reactant: C/C(Cl)=C\P.CN1CC=CC1
Product: CN1C=C[C@@H]([C@](C)(Cl)CP)C1
Reaction energy: -127 kJ/mol

Reactant: C/C(Cl)=C\P.CN1CC=CC1
Product: C=C(Cl)[C@@H](P)[C@@H]1CCN(C)C1
Reaction energy: -94 kJ/mol